Computed reactions, easiest found (gas phase, no zero-point energy; reactants and products apart; closed-shell steps only)

{
 "reactant": "C[C@@H](N)[C@@]1(O)NN(C)[C@@H]1C",
 "reactions_kj_mol": [
  {
   "product": "C/C=N\\C.CC(N)C(=N)O",
   "barrier": 200,
   "reaction_energy": -75,
   "error": 9,
   "type": "retro-[2+2] cycloaddition"
  },
  {
   "product": "C[C@@H]1C([C@@H](C)N)=NN1C.O",
   "barrier": 260,
   "reaction_energy": 38,
   "error": 3,
   "type": "loss of water"
  }
 ]
}
{
 "reactant": "CC#C[C@@]1(C)O[C@@H]2S[C@@H]21",
 "reactions_kj_mol": [
  {
   "product": "CC#C/C(C)=C/SC=O",
   "barrier": 135,
   "reaction_energy": -123,
   "error": 9
  },
  {
   "product": "CC#CC1(C)OCC1=S",
   "barrier": 175,
   "reaction_energy": -15,
   "error": 3
  },
  {
   "product": "CC#CC1(C)OC=C1S",
   "barrier": 179,
   "reaction_energy": 4,
   "error": 3
  },
  {
   "product": "CC#C[C@@]1(C)O[C@@H]1C=S",
   "barrier": 220,
   "reaction_energy": -5,
   "error": 3
  },
  {
   "product": "CC#CC1(C)C=C(S)O1",
   "barrier": 234,
   "reaction_energy": 4,
   "error": 9
  }
 ]
}
{
 "reactant": "N#CC1=CC(=O)C=CC1([O-])O",
 "reactions_kj_mol": [
  {
   "product": "N#CC1=CC([O-])=CC(O)C1=O",
   "barrier": 65,
   "reaction_energy": -1,
   "error": 3,
   "type": "[1,2] shift of a group"
  },
  {
   "product": "N#CC1(O)C=C([O-])C=CC1=O",
   "barrier": 66,
   "reaction_energy": 15,
   "error": 3,
   "type": "[1,2] shift of a group"
  },
  {
   "product": "N#CC1=CC([O-])(O)C=CC1=O",
   "barrier": 104,
   "reaction_energy": -1,
   "error": 3
  }
 ]
}
{
 "reactant": "C=CC1[C@@H]2C[C@@H]12.NC(O)C(F)=S",
 "reactions_kj_mol": [
  {
   "product": "C[C@H](O[C@H](N)C(F)=S)C1[C@@H]2C[C@@H]12",
   "barrier": 209,
   "reaction_energy": -75,
   "error": 4,
   "type": "addition"
  },
  {
   "product": "C[C@H](N[C@H](O)C(F)=S)C1[C@@H]2C[C@@H]12",
   "barrier": 249,
   "reaction_energy": -70,
   "error": 4,
   "type": "addition"
  }
 ]
}
{
 "reactant": "O[C@@H]1CCN[C@H]([C@](F)(Cl)Br)C1",
 "reactions_kj_mol": [
  {
   "product": "O[C@@H]1CCN[C@@](Br)([C@@H](F)Cl)C1",
   "barrier": 255,
   "reaction_energy": -24,
   "error": 4
  },
  {
   "product": "F[C@@](Cl)(Br)[C@@H]1C=CCCN1.O",
   "barrier": 297,
   "reaction_energy": 59,
   "error": 3,
   "type": "loss of water"
  },
  {
   "product": "F.OC1CCN/C(=C(\\Cl)Br)C1",
   "barrier": 299,
   "reaction_energy": 32,
   "error": 3,
   "type": "loss of hydrogen fluoride"
  },
  {
   "product": "O[C@@H]1CCN[C@H](Cl)[C@](F)(Br)C1",
   "barrier": 324,
   "reaction_energy": 10,
   "error": 3
  },
  {
   "product": "Cl[C@@]1(Br)O[C@@H]2CCN[C@H]1C2.F",
   "barrier": 327,
   "reaction_energy": 7,
   "error": 3,
   "type": "loss of hydrogen fluoride"
  },
  {
   "product": "C[C@H](NCCC=O)[C@](F)(Cl)Br",
   "barrier": 387,
   "reaction_energy": 50,
   "error": 3
  }
 ]
}
{
 "reactant": "NC(=O)CC=C=C[SiH3]",
 "reactions_kj_mol": [
  {
   "product": "N=C(O)CC=C=C[SiH3]",
   "barrier": 196,
   "reaction_energy": 48,
   "error": 2,
   "type": "[1,3] hydrogen shift"
  },
  {
   "product": "NC(=O)C/C=C\\C=[SiH2]",
   "barrier": 243,
   "reaction_energy": 25,
   "error": 2,
   "type": "[1,3] hydrogen shift"
  },
  {
   "product": "NC1C=C/C(=C\\[SiH3])O1",
   "barrier": 253,
   "reaction_energy": -12,
   "error": 2
  },
  {
   "product": "C=C/C=C/[SiH3].N=C=O",
   "barrier": 255,
   "reaction_energy": 22,
   "error": 2,
   "type": "loss of isocyanic acid"
  },
  {
   "product": "N/C(O)=C\\C=C=C[SiH3]",
   "barrier": 268,
   "reaction_energy": 84,
   "error": 2,
   "type": "[1,3] hydrogen shift"
  },
  {
   "product": "C#CCCC(=O)N[SiH3]",
   "barrier": 287,
   "reaction_energy": -40,
   "error": 3
  },
  {
   "product": "CC=C=C[SiH3].N=C=O",
   "barrier": 364,
   "reaction_energy": 67,
   "error": 2,
   "type": "loss of isocyanic acid"
  },
  {
   "product": "O=C1CCC([SiH3])=CN1",
   "barrier": 444,
   "reaction_energy": -119,
   "error": 3
  }
 ]
}
{
 "reactant": "C=C1S[C@@](O)(OC)[C@@H](Cl)N1N",
 "reactions_kj_mol": [
  {
   "product": "C=C(S)N(N)C(Cl)C(=O)OC",
   "barrier": 138,
   "reaction_energy": -14,
   "error": 3
  },
  {
   "product": "COC(=O)C(Cl)N(N)C(C)=S",
   "barrier": 184,
   "reaction_energy": -86,
   "error": 3
  },
  {
   "product": "C=C1SC(=O)C(Cl)N1N.CO",
   "barrier": 186,
   "reaction_energy": 20,
   "error": 3,
   "type": "loss of methanol"
  },
  {
   "product": "C=C1SC(OC)=C(Cl)N1N.O",
   "barrier": 333,
   "reaction_energy": 103,
   "error": 3,
   "type": "loss of water"
  }
 ]
}
{
 "reactant": "C=NN(C#N)/C(C)=C/C",
 "reactions_kj_mol": [
  {
   "product": "C#N.CC/C(C)=N/C#N",
   "barrier": 134,
   "reaction_energy": -94,
   "error": 3,
   "type": "loss of hydrogen cyanide"
  },
  {
   "product": "C#N.C/C=C(\\C)N=C=N",
   "barrier": 155,
   "reaction_energy": -51,
   "error": 3,
   "type": "loss of hydrogen cyanide"
  }
 ]
}